Calculated reactions (electronic energies, gas phase; products apart; from a machine-learned potential, ±0.5 kcal/mol)

F/[CH:4]=C/[O:3][CH2:2]C=[CH2:1]>>F[CH:4](C=[O:3])[CH2:1]C=[CH2:2]
broken C2–O3; formed C1–C4
barrier 27.4 kcal/mol; ΔE = -22.4 kcal/mol

F/C=[CH:4]/[O:3][CH2:2]C=[CH2:1]>>C([CH3:1])=[CH2:2].FC=[C:4]=[O:3]
broken C2–O3, C4–H5; formed C1–H5
barrier 51.5 kcal/mol; ΔE = 15.9 kcal/mol

C=C[CH2:1]O/C=[CH:2]/F>>C=C[CH-:1]/[O+]=C\[CH2:2]F
broken C1–H3; formed C2–H3
barrier 52.5 kcal/mol; ΔE = 32.2 kcal/mol

C=CCO/[CH:1]=[CH:2]/[F:3]>>C=CCO[C:1]#[CH:2].[FH:3]
broken C1–H4, C2–F3; formed F3–H4
barrier 82.4 kcal/mol; ΔE = 29.5 kcal/mol

F/[CH:3]=C/OC[CH:2]=[CH2:1]>>F[C:3]1=COC[CH:2]1[CH3:1]
broken C3–H4; formed C1–H4, C2–C3
barrier 92.9 kcal/mol; ΔE = -20.4 kcal/mol